Calculated reactions, lowest barriers found (electronic energies, gas phase)

From CCOC#C/N=N\C1CO1
- CCC(=C=O)/N=N\C1CO1: activation energy 1.93 ± 0.09 eV; ΔE -1.70 ± 0.03 eV  ([1,3] shift of a group)
- CCOC1=C=NN=COC1: activation energy 2.03 ± 0.03 eV; ΔE -1.36 ± 0.03 eV  ([1,5] shift of a group)
- CCOC=C=N/N=C1/CO1: activation energy 2.23 ± 0.03 eV; ΔE -0.67 ± 0.03 eV  ([1,5] hydrogen shift)